Hydrogen shift: 12 computed examples (gas phase, electronic energies; closed-shell steps only; machine-learned potential, ±3 kJ/mol)

barrier, reaction energy in kJ/mol
C[C@]1(Cl)[C@@H]2BC[C@H]1NC2>>C[C@]1(Cl)[C@@H]2[BH2-]C[C@H]1[NH+]=C2  63  33
C[C@]1(Cl)[C@@H]2BC[C@H]1NC2>>C[C@]1(Cl)[C@@H]2[BH-]=C[C@H]1[NH2+]C2  177  94
CC1=C(O)NCP(N)O1>>CC1=C(O)[N-]CP(N)[OH+]1  259  223
C=C(C)N1C=N[C@@](C)(F)[Si@H]1C>>C=C(C)N1C=[NH+]C(C)(F)[Si-]1C  277  106
O[C@@]12CCC[C@@](S)(CC1)N2>>O[C@@]12[CH-]CC[C@@](S)(CC1)[NH2+]2  306  282
NC(O)OC1=CC[SiH2]OC1>>NC(O)OC1=C[CH-][SiH2][OH+]C1  310  292
C/N=C/C1CNCO1>>C[N-]/C=C1\C[NH2+]CO1  322  259
OC1(CS)CCCN1>>OC1(CS)C[CH-]C[NH2+]1  325  274
CCN1CCN(C)C(=O)N1>>CCN1CC[NH+](C)C([O-])=N1  327  126
O[C@@]12CCC[C@@](S)(CC1)N2>>O[C@]12C[CH-][C@](S)(CCC1)[NH2+]2  327  290
CC(=[N+]=[N-])c1ccc(N)cc1>>CC(=[N+]=[N-])C1=CCC(=N)C=C1  345  112
O=C(Br)OC(Cl)C1COC1>>O=C(Br)OC(Cl)[C-]1C[OH+]C1  364  340